Lowest calculated barriers found (gas phase, no zero-point energy; reactants and products apart; machine-learned potential)

product, barrier, reaction energy (kcal/mol)

CC(=O)C(O)Br.OCNO
Br.CC(=O)C=O.OCNO	11 ± 1	17 ± 1  (loss of hydrogen bromide)
C[C@](O)(ONCO)[C@@H](O)Br	35 ± 1	-7 ± 1  (addition)

C=CC(C)(CC)SN=C
CC/C(C)=C/CCN=S	26 ± 1	13 ± 2  ([3,3] sigmatropic shift)
C=CC(=C)CC.CN=S	56 ± 1	37 ± 2
C=C=C(C)CC.CN=S	69 ± 1	49 ± 2